Computed reactions and their energies (gas phase, electronic energies; reactants and products apart; closed-shell steps only; from a machine-learned potential, ±1.8 kJ/mol)

Reactions of BO.SCS
1. [OH2+][BH2-]SCS; reaction energy -7 kJ/mol  (addition)
2. OBSCS.[H][H]; reaction energy -57 kJ/mol
3. OBC(S)S.[H][H]; reaction energy 4 kJ/mol
4. [OH2+][BH2-]C(S)S; reaction energy 45 kJ/mol  (addition)
5. CS.OBS; reaction energy -126 kJ/mol

* * *

Reactions of BO.CCCS
1. CCCS[BH2-][OH2+]; reaction energy 20 kJ/mol  (addition)
2. CCC(S)BO.[H][H]; reaction energy 6 kJ/mol
3. CC(BO)CS.[H][H]; reaction energy 17 kJ/mol
4. OBCCCS.[H][H]; reaction energy 14 kJ/mol
5. CCC(S)[BH2-][OH2+]; reaction energy 58 kJ/mol  (addition)
6. CC([BH2-][OH2+])CS; reaction energy 79 kJ/mol  (addition)

* * *

Reactions of BO.N#CCCS
1. OB/N=C/CCS; reaction energy -120 kJ/mol  (addition)
2. N#CCCSBO.[H][H]; reaction energy -59 kJ/mol
3. B/N=C(\O)CCS; reaction energy -2 kJ/mol
4. N#CC(BO)CS.[H][H]; reaction energy 5 kJ/mol
5. N#CCC(S)BO.[H][H]; reaction energy 4 kJ/mol

* * *

Reactions of BO.SCCl
1. [OH2+][BH2-]SCCl; reaction energy -11 kJ/mol  (addition)
2. OBSCCl.[H][H]; reaction energy -57 kJ/mol
3. OBC(S)Cl.[H][H]; reaction energy -4 kJ/mol

* * *

Reactions of BO.CSCS
1. CSC.OBS; reaction energy -122 kJ/mol
2. [OH2+][BH2-]CSCS; reaction energy 62 kJ/mol  (addition)
3. CS.CSBO; reaction energy -119 kJ/mol
4. C.OBSCS; reaction energy -123 kJ/mol

* * *

Reactions of CS(=O)(=O)CS.NO
1. CS(=O)(=O)CS.[NH3+][O-]; reaction energy 103 kJ/mol  (hydrogen shift, carried by another molecule)
2. CS(=O)(O)(CS)ON; reaction energy 157 kJ/mol  (addition)
3. CS(=O)(O)(CS)NO; reaction energy 186 kJ/mol  (addition)